C=CCC1CO1 with 10 partners: lowest calculated barriers found (gas phase, no zero-point energy; relative to separate molecules; closed-shell steps only)

| partner | products | barrier (kcal/mol) | reaction energy (kcal/mol) |
|---|---|---|---|
| hydrogen cyanide | N=CC/C=C/C1CO1 | 35.5 ± 0.6 | -10.5 ± 0.6 |
| trimethylphosphine | C=CCC1CP(C)(C)(C)O1 | 56.6 ± 2.1 | -26.1 ± 0.7 |
| formaldehyde oxide | C1C[C@@H](C[C@H]2CO2)OO1 | -1.8 ± 0.4 | -67.1 ± 0.4 |
| 2-methoxybutadiene | C=C(OC)[C@@H](C)C/C=C\[C@H]1CO1 | 37.4 ± 0.5 | -23.3 ± 0.5 |
| formonitrile oxide | C1=NO[C@@H](C[C@@H]2CO2)C1 | 12.6 ± 0.6 | -47.9 ± 0.6 |
| diazomethane | C1C[C@@H](C[C@H]2CO2)N=N1 | 14.4 ± 0.6 | -39.5 ± 0.6 |
| 1,3-butadiene | C1=CC[C@@H](C[C@H]2CO2)CC1 | 25.7 ± 0.4 | -44.0 ± 0.4 |
| isoprene | CC1=CCC[C@@H](C[C@@H]2CO2)C1 | 24.1 ± 0.5 | -44.3 ± 0.5 |
| aniline | C[C@@H](C[C@@H]1CO1)[C@H]1C=CC=CC1=N | 44.0 ± 0.9 | 1.8 ± 0.9 |
| methanethiol | CSCCCC1CO1 | 46.5 ± 0.6 | -23.2 ± 0.6 |